Easiest reactions found, calculated (gas phase, electronic energies; reactants and products apart; from a machine-learned potential, ±0.5 kcal/mol)

Start: C=CO.N=CCc1ccccc1
→ CC(O)N/C=C\c1ccccc1: activation energy 36.8 kcal/mol   ΔE = -23.9 kcal/mol  (addition)

---

Start: C#CCCC=N.C=[N+](C)[O-]
→ C#CCCC1NCN(C)O1: activation energy 12.6 kcal/mol   ΔE = -24.4 kcal/mol  ([3+2] cycloaddition)
→ CN1CC(CCC=N)=CO1: activation energy 17.8 kcal/mol   ΔE = -44.0 kcal/mol  ([3+2] cycloaddition)
→ C#CCCC(NC)ON=C: activation energy 65.3 kcal/mol   ΔE = -21.4 kcal/mol

---

Start: CC#CC(C)=N.[SiH4]
→ CC=C=C(C)N[SiH3]: activation energy 40.8 kcal/mol   ΔE = -35.6 kcal/mol  (addition)
→ CC#C/C(C)=N/[SiH3].[H][H]: activation energy 43.8 kcal/mol   ΔE = -0.3 kcal/mol
→ C/C=C(/[SiH3])C(C)=N: activation energy 50.8 kcal/mol   ΔE = -39.9 kcal/mol  (addition)
→ CC(N)=C=C(C)[SiH3]: activation energy 53.4 kcal/mol   ΔE = -24.6 kcal/mol  (addition)
→ CC(=N)/C=C(\C)[SiH3]: activation energy 56.4 kcal/mol   ΔE = -38.9 kcal/mol  (addition)